Isomers, calculated energies in kcal/mol (gas phase, electronic energies; best shapes found)

| isomer | energy |
|---|---|
| N=C1CSC(F)(F)C1=C=S | 0.0 |
| FC1(F)SCC2=C1C(=S)N2 | 22.2 ± 0.7 |
| FC1(F)SCC2=C1C(S)=N2 | 48.3 ± 0.7 |
| FC1(F)[S+]=CC2NC([S-])=C21 | 57.1 ± 2.1 |

| isomer | energy |
|---|---|
| C[C@H](N)[C@]1(O)CCCS1 | 0.0 |
| CCCSC(=O)C(C)N | 1.8 ± 0.6 |
| CC(N)C(=O)CCCS | 9.3 ± 0.6 |
| CCCOC(=S)C(C)N | 14.9 ± 0.6 |
| CCCS/C(O)=C(/C)N | 17.9 ± 0.6 |